Lowest calculated barriers found (gas phase, electronic energies; machine-learned potential, ±0.5 kcal/mol)

Reactions of C/N=C(/S)C1=CC1
→ CNC(=S)C1=CC1: Ea = 26.7 kcal/mol   ΔE = -13.7 kcal/mol
→ C=NC(S)=C1CC1: Ea = 34.8 kcal/mol   ΔE = -11.0 kcal/mol
→ C=NC(S)=C=CC: Ea = 42.7 kcal/mol   ΔE = -14.4 kcal/mol
→ C/C=C1\S\C1=N\C: Ea = 49.0 kcal/mol   ΔE = -20.6 kcal/mol
→ CNC(S)=C1C=C1: Ea = 73.3 kcal/mol   ΔE = 15.4 kcal/mol